Computed reactions and their energies (electronic energies, gas phase; reactants and products apart)

# BC.NCC(=O)Cl
→ CBOC(Cl)CN: reaction energy -48.3 ± 0.5 kcal/mol
→ C[BH2-]OC1=[NH+]C1.Cl: reaction energy +30.2 ± 0.5 kcal/mol

---

# O=N[C@@]1(O)SC[C@H]1S
→ [O-][NH+]1SC2CSC21O: reaction energy +14.8 ± 0.6 kcal/mol
→ O=N[C@](O)(S)[C@@H]1CS1: reaction energy +4.2 ± 0.6 kcal/mol
→ O=NC(=O)C(S)CS: reaction energy +3.3 ± 2.1 kcal/mol
→ CSC(O)(C=S)N=O: reaction energy +9.4 ± 0.6 kcal/mol
→ N=O.O=C1SCC1S: reaction energy +12.8 ± 0.6 kcal/mol